Easiest reactions found, calculated (gas phase, no zero-point energy; reactants and products apart; ±0.8 kcal/mol)

Reactions of C=CN(C)C.O=C(O)CC(F)F
* CC(OC(=O)CC(F)F)N(C)C, activation energy 6.3 kcal/mol; ΔE -17.8 kcal/mol
* CC(O/C(O)=C/C(F)F)N(C)C, activation energy 28.2 kcal/mol; ΔE 4.8 kcal/mol

* * *

Reactions of C=CN(C)C.CC(=O)CC(=O)O
* CC(=O)CC(=O)OC(C)N(C)C, activation energy 5.9 kcal/mol; ΔE -17.1 kcal/mol
* CC(=O)CC(=O)OCCN(C)C, activation energy 57.3 kcal/mol; ΔE -8.9 kcal/mol

* * *

Reactions of C=CN(C)C.O=C(O)CCl
* CN(C)/C=C\C(O)(O)CCl, activation energy 53.2 kcal/mol; ΔE -0.7 kcal/mol
* CN(C)CCOC(=O)CCl, activation energy 53.3 kcal/mol; ΔE -9.6 kcal/mol
* CN(C)CCO/C(O)=C\Cl, activation energy 57.7 kcal/mol; ΔE 11.1 kcal/mol
* C=CN(C)CC(O)(O)CCl, activation energy 79.7 kcal/mol; ΔE -3.5 kcal/mol

* * *

Reactions of C#CCC(=O)O.C=CN(C)C
* CC(C=C=CC(=O)O)N(C)C, activation energy 25.9 kcal/mol; ΔE -25.4 kcal/mol
* C#CCC(=O)OCCN(C)C, activation energy 45.5 kcal/mol; ΔE -9.4 kcal/mol
* C#C/C=C(\O)OCCN(C)C, activation energy 52.7 kcal/mol; ΔE 11.1 kcal/mol
* C=C=CC(CO)N(C)C.[C-]#[O+], activation energy 75.4 kcal/mol; ΔE 2.0 kcal/mol

* * *

Reactions of C=CN(C)C.CCC(=O)O
* CCC(=O)OC(C)N(C)C, activation energy 12.0 kcal/mol; ΔE -16.8 kcal/mol
* C/C=C(\O)OC(C)N(C)C, activation energy 34.8 kcal/mol; ΔE 8.2 kcal/mol
* CCC(=O)OCCN(C)C, activation energy 48.9 kcal/mol; ΔE -8.6 kcal/mol

* * *

Reactions of C=CN(C)C.O=C(O)CCO
* CC(OC(=O)CCO)N(C)C, activation energy 12.9 kcal/mol; ΔE -13.3 kcal/mol
* CN(C)C(CCO)CC(=O)O, activation energy 63.5 kcal/mol; ΔE -15.5 kcal/mol
* CN(C)CCOCCC(=O)O, activation energy 67.6 kcal/mol; ΔE -7.4 kcal/mol
* CN(C)C(O)CCCC(=O)O, activation energy 90.5 kcal/mol; ΔE -24.3 kcal/mol
* CN(C)CCC(O)CC(=O)O, activation energy 97.0 kcal/mol; ΔE -20.3 kcal/mol